Calculated reactions, lowest barriers found (gas phase, electronic energies; products apart; from a machine-learned potential, ±0.6 kcal/mol)

# C=COC(C)(C)C#N
  CC(C)=C=NCC=O   Ea = 41.6 kcal/mol; energy change 15.0 kcal/mol  ([3,3] sigmatropic shift)
  C=C(C)C#N.CC=O   Ea = 44.8 kcal/mol; energy change 4.0 kcal/mol  (loss of acetaldehyde)
  C=C=O.CC(C)=C=N   Ea = 64.0 kcal/mol; energy change 29.7 kcal/mol  (loss of ketene)
  C=C(C)C#N.C=CO   Ea = 67.2 kcal/mol; energy change 13.2 kcal/mol
  C=C1OC(C)(C)C1=N   Ea = 97.7 kcal/mol; energy change 8.5 kcal/mol